Calculated reactions, lowest barriers found (gas phase, electronic energies; reactants and products apart; closed-shell steps only)

From C[C@H](C#N)C(=O)S[C@H](N)Cl
  CC(C#N)C(O)=S.N=CCl   Ea = 1.04 ± 0.03 eV; ΔE +0.85 ± 0.03 eV
  CC(C#N)C(=O)SC=N.Cl   Ea = 1.36 ± 0.03 eV; ΔE +0.59 ± 0.03 eV  (loss of hydrogen chloride)
  CC(C#N)C(=O)S.N=CCl   Ea = 1.48 ± 0.03 eV; ΔE +0.74 ± 0.03 eV
  C/C(C#N)=C(/O)SC(N)Cl   Ea = 2.93 ± 0.03 eV; ΔE +0.49 ± 0.03 eV  ([1,3] hydrogen shift)

---

From C/C=C(\C=S)CO[SiH3]
  C=C/C(=C\S)CO[SiH3]   Ea = 1.30 ± 0.02 eV; ΔE +0.19 ± 0.02 eV  ([1,5] hydrogen shift)
  CCC1=CS[SiH2]OC1   Ea = 1.91 ± 0.03 eV; ΔE -1.66 ± 0.02 eV
  C=C(C=S)CC.O=[SiH2]   Ea = 2.03 ± 0.03 eV; ΔE +1.08 ± 0.03 eV
  CC1[SiH2]OC/C1=C\S   Ea = 2.15 ± 0.03 eV; ΔE -0.76 ± 0.02 eV
  [SiH3]OCC1=CSCC1   Ea = 2.64 ± 0.02 eV; ΔE -0.56 ± 0.03 eV
  C=CC(=C)C=S.O[SiH3]   Ea = 3.09 ± 0.03 eV; ΔE +0.63 ± 0.02 eV

---

From COC(=O)C1CCCC1=O
  CO/C(O)=C/CCC=C=O   Ea = 2.60 ± 0.02 eV; ΔE +2.20 ± 0.02 eV
  CO/C(O)=C1\CCCC1=O   Ea = 2.76 ± 0.02 eV; ΔE +0.32 ± 0.02 eV  ([1,3] hydrogen shift)
  CO.O=C=C1CCCC1=O   Ea = 2.89 ± 0.02 eV; ΔE +1.52 ± 0.02 eV  (loss of methanol)
  COC(=O)C1=C(O)CCC1   Ea = 3.07 ± 0.02 eV; ΔE -0.07 ± 0.02 eV  ([1,3] hydrogen shift)
  COC(=O)C1CCC=C1O   Ea = 3.34 ± 0.02 eV; ΔE +0.37 ± 0.02 eV  ([1,3] hydrogen shift)
  C=CCC(=O)/C=C(\O)OC   Ea = 3.39 ± 0.02 eV; ΔE +1.66 ± 0.02 eV
  O=C1OC[C@]2(O)CCC[C@H]12   Ea = 3.74 ± 0.02 eV; ΔE -0.15 ± 0.02 eV
  COC(=O)CCCC=C=O   Ea = 3.75 ± 0.02 eV; ΔE +0.93 ± 0.02 eV
  C=CC/C(O)=C\C(=O)OC   Ea = 3.89 ± 0.09 eV; ΔE +1.03 ± 0.02 eV
  C=O.O=C1CCCC1[C]O   Ea = 4.61 ± 0.02 eV; ΔE +3.67 ± 0.02 eV  (loss of formaldehyde)

---

From CS(=O)C=S
  CSO.[C-]#[S+]   Ea = 1.65 ± 0.02 eV; ΔE +1.21 ± 0.02 eV
  [CH]SOSC   Ea = 1.67 ± 0.02 eV; ΔE +1.43 ± 0.02 eV  ([2,2] sigmatropic shift)
  CC1SS1=O   Ea = 1.73 ± 0.02 eV; ΔE -0.93 ± 0.02 eV
  C=S(=[OH+])=C[S-]   Ea = 2.20 ± 0.02 eV; ΔE +1.17 ± 0.02 eV  ([1,3] hydrogen shift)

---

From C=C1CC1(C)P(O)#[N+][S-]
  CC1=C(CS/N=P\O)C1   Ea = 0.36 ± 0.09 eV; ΔE -0.30 ± 0.09 eV  ([3,3] sigmatropic shift)
  C=CC/C(C)=[P+](\[O-])N=S   Ea = 1.96 ± 0.09 eV; ΔE -0.12 ± 0.09 eV

---

From O=C1CCCC1[SiH3]
  [SiH3]OC1=CCCC1   Ea = 1.44 ± 0.02 eV; ΔE -0.41 ± 0.02 eV  ([1,3] shift of a group)
  [OH+]=C1CCCC1[SiH2-]   Ea = 2.35 ± 0.02 eV; ΔE +1.80 ± 0.02 eV  ([1,4] hydrogen shift)
  OC1=C([SiH3])CCC1   Ea = 2.93 ± 0.02 eV; ΔE +0.34 ± 0.02 eV  ([1,3] hydrogen shift)
  O=CCCCC=[SiH2]   Ea = 2.95 ± 0.02 eV; ΔE +1.86 ± 0.02 eV
  OC1=CCCC1[SiH3]   Ea = 3.26 ± 0.02 eV; ΔE +0.55 ± 0.02 eV  ([1,3] hydrogen shift)
  CCCC([SiH3])=C=O   Ea = 3.66 ± 0.02 eV; ΔE +0.64 ± 0.02 eV
  O=C=CCCC[SiH3]   Ea = 3.79 ± 0.02 eV; ΔE +1.02 ± 0.02 eV

---

From FC1=COCS1.OC1(Cl)SS1
  O=C(Cl)SS[C@H]1OCS[C@@H]1F   Ea = 1.08 ± 0.03 eV; ΔE -2.43 ± 0.03 eV
  OC([S-])(Cl)S[S+]1COC=C1F   Ea = 1.31 ± 0.09 eV; ΔE +0.56 ± 0.03 eV
  FC1(OC2(Cl)SS2)COCS1   Ea = 1.33 ± 0.04 eV; ΔE -1.05 ± 0.03 eV  (addition)

---

From CCCNC(N)C(C)=O
  C/C(O)=C\N.CCC=N   Ea = 2.43 ± 0.03 eV; ΔE +1.15 ± 0.03 eV
  CC(=O)C=N.CCCN   Ea = 2.77 ± 0.03 eV; ΔE +0.78 ± 0.03 eV
  CCCN[C@H]1N[C@@]1(C)O   Ea = 2.78 ± 0.03 eV; ΔE +0.84 ± 0.03 eV
  C=C(O)C(N)NCCC   Ea = 3.21 ± 0.03 eV; ΔE +0.55 ± 0.03 eV  ([1,3] hydrogen shift)
  C=CC.CC(=O)C(N)N   Ea = 3.48 ± 0.03 eV; ΔE +0.78 ± 0.03 eV  (loss of propene)

---

From C[C@H](Cl)[C@@]1(C)BON1C=O
  B=O.C/C(=N\C=O)C(C)Cl   Ea = 1.32 ± 0.03 eV; ΔE -1.53 ± 0.03 eV  (retro-[2+2] cycloaddition)
  C/C(Cl)=C(\C)BO/N=C/O   Ea = 1.89 ± 0.03 eV; ΔE -0.09 ± 0.03 eV
  C=C(BO/N=C\O)C(C)Cl   Ea = 1.89 ± 0.03 eV; ΔE -0.24 ± 0.03 eV
  C=C(BO/N=C/O)C(C)Cl   Ea = 1.93 ± 0.03 eV; ΔE -0.15 ± 0.03 eV
  C=CC1(C)BON1C=O.Cl   Ea = 2.47 ± 0.03 eV; ΔE +0.91 ± 0.03 eV  (loss of hydrogen chloride)

---

From O=C1[C@@H]([C@@H]2CO2)CC[C@H]1c1ccc(Cl)cc1
  O=CC[C@H]1CC[C@@H](c2ccc(Cl)cc2)C1=O   Ea = 2.73 ± 0.10 eV; ΔE -1.01 ± 0.05 eV

---

From C/C=N/S/C(N)=C/C
  CC#N.CCC(N)=S   Ea = 1.36 ± 0.03 eV; ΔE -0.86 ± 0.02 eV

---

From COC(=O)C1(C)CCC1
  C=C.C=C(C)C(=O)OC   Ea = 2.54 ± 0.09 eV; ΔE +0.92 ± 0.02 eV  (retro-[2+2] cycloaddition)
  C=CC(C)(C)C(=O)OC   Ea = 3.47 ± 0.09 eV; ΔE -0.11 ± 0.02 eV
  CC(=O)OC1(C)CCC1   Ea = 4.06 ± 0.09 eV; ΔE -0.27 ± 0.02 eV
  COC1(C)CCC1.[C-]#[O+]   Ea = 4.47 ± 0.02 eV; ΔE +1.01 ± 0.02 eV  (loss of carbon monoxide)